Lowest calculated barriers found (electronic energies, gas phase; closed-shell steps only; ±0.6 kcal/mol)

Reactions of NC1=C(S)[C@@H](N)[Si@H](N)C1

| product | reaction energy (kcal/mol) | barrier (kcal/mol) | kind |
|---|---|---|---|
| C=C(N)[C@H](S)[C@@H](N)[Si-]=[NH2+] | 35.5 | 61.5 |  |
| N=[SiH]C/C(N)=C(/S)CN | 43.8 | 80.5 |  |
| C/C(N)=C(/S)C(N)[SiH]=N | 43.1 | 82.5 |  |
| N[C@H]1C[Si@@H](N)[C@@H]2N[C@]12S | 14.5 | 84.6 |  |
| CC(=N)/C(S)=C\[SiH](N)N | -9.1 | 94.1 |  |

---

Reactions of C#CC1BCCC1=N

| product | reaction energy (kcal/mol) | barrier (kcal/mol) | kind |
|---|---|---|---|
| C#CC=BCCC=N | 30.9 | 55.8 |  |
| C#CC1=C(N)CCB1 | -21.4 | 57.7 | [1,3] hydrogen shift |
| C#CC1[B-]23CCC12[NH2+]3 | 41.0 | 67.3 |  |